Computed reactant, transition state and product (gas phase, electronic energies; ±0.6 kcal/mol)

NSC1CC1 → N.S=C1CC1 (loss of ammonia)

Reactant (Å):
N -1.47 1.06 -1.68
S -0.02 0.19 -1.48
C -0.04 -0.02 0.30
C 0.50 -1.28 0.90
C 1.24 0.02 1.07
H -2.12 0.56 -2.26
H -1.29 1.97 -2.08
H -0.93 0.42 0.73
H -0.01 -1.70 1.76
H 0.93 -2.01 0.22
H 1.24 0.50 2.04
H 2.15 0.15 0.50

Transition state (Å), 60.2 kcal/mol above it:
N -1.45 1.01 -1.38
S 0.13 0.12 -1.57
C 0.08 -0.07 0.19
C 0.56 -1.31 0.88
C 1.30 -0.01 1.05
H -2.24 0.55 -1.83
H -1.41 1.99 -1.64
H -1.31 0.79 -0.27
H -0.04 -1.69 1.71
H 1.06 -2.09 0.31
H 1.23 0.51 1.99
H 2.28 0.05 0.59

Product (Å), at 13.6 kcal/mol:
N -2.75 1.78 -1.54
S 0.27 -0.01 -1.19
C 1.07 -0.63 0.03
C 1.32 -1.78 0.92
C 2.08 -0.45 1.09
H -3.61 1.38 -1.90
H -2.80 2.78 -1.71
H -2.78 1.66 -0.53
H 0.57 -2.03 1.65
H 1.86 -2.62 0.51
H 1.83 0.17 1.93
H 3.12 -0.42 0.79

Bond lengths, start to saddle to product (Å; atoms in order): N1–S2 1.71, 1.82, 3.53; C3–H8 1.08, 1.70, 4.52; N1–H8 2.55, 1.14, 1.01


C=C(Br)CC(=O)CC=N → C#N.C=C(O)CC(=C)Br (loss of hydrogen cyanide)

Reactant (Å):
C 0.33 1.81 -2.08
C 0.32 1.50 -0.79
Br 1.90 1.69 0.25
C -0.87 0.99 -0.04
C -0.95 -0.51 0.21
O -2.01 -0.99 0.57
C 0.28 -1.38 0.09
C 0.91 -1.57 1.46
N 0.29 -1.74 2.56
H -0.57 1.71 -2.66
H 1.23 2.16 -2.57
H -1.78 1.26 -0.58
H -0.94 1.47 0.94
H 1.01 -0.95 -0.60
H -0.04 -2.35 -0.29
H 1.99 -1.59 1.48
H -0.72 -1.71 2.42

Transition state (Å), 36.4 kcal/mol above it:
C 0.30 1.89 -2.09
C 0.34 1.52 -0.82
Br 1.96 1.71 0.16
C -0.80 0.95 -0.04
C -0.76 -0.54 0.20
O -1.70 -1.01 0.96
C 0.31 -1.37 -0.12
C 0.84 -1.65 1.78
N -0.05 -1.79 2.57
H -0.63 1.78 -2.64
H 1.16 2.29 -2.60
H -1.73 1.16 -0.58
H -0.88 1.44 0.93
H 1.13 -0.97 -0.69
H 0.10 -2.42 -0.22
H 1.91 -1.70 1.71
H -1.13 -1.49 1.85

Product (Å), at 10.7 kcal/mol:
C 0.51 1.81 -2.17
C 0.42 1.44 -0.89
Br 1.98 1.52 0.20
C -0.81 0.97 -0.19
C -0.79 -0.48 0.18
O -1.63 -0.71 1.22
C -0.06 -1.42 -0.43
C 1.14 -1.58 2.59
N 0.45 -2.38 3.04
H -0.37 1.77 -2.79
H 1.44 2.15 -2.60
H -1.67 1.17 -0.84
H -0.96 1.55 0.72
H 0.60 -1.15 -1.24
H -0.10 -2.45 -0.12
H 1.75 -0.82 2.14
H -1.50 -1.61 1.54

Bond lengths, start to saddle to product (Å; atoms in order): C7–C8 1.53, 1.99, 3.25; N9–H17 1.02, 1.33, 2.58; O6–H17 2.37, 1.16, 0.96


CC(=O)CB(O)C(=O)P → CC1(O)CB(O)C(=P)O1

Reactant (Å):
C 1.45 1.46 1.53
C 1.21 0.22 0.71
O 1.86 -0.04 -0.28
C 0.10 -0.71 1.14
B -0.88 -0.98 -0.06
O -1.47 -2.18 -0.18
C -1.23 0.22 -1.06
O -1.41 1.34 -0.61
P -1.54 -0.13 -2.87
H 1.63 1.19 2.57
H 0.55 2.08 1.50
H 2.30 2.01 1.13
H 0.54 -1.65 1.47
H -0.47 -0.30 1.98
H -2.09 -2.26 -0.92
H -0.37 -0.90 -3.06
H -1.01 1.08 -3.35

Transition state (Å), 32.3 kcal/mol above it:
C 1.29 1.45 1.34
C 0.97 0.41 0.34
O 1.48 0.53 -0.81
C 0.19 -0.79 0.70
B -1.21 -0.82 -0.10
O -2.11 -1.77 0.24
C -1.26 0.36 -1.12
O -1.17 1.48 -0.54
P -0.81 0.05 -2.80
H 2.02 1.04 2.04
H 0.39 1.71 1.88
H 1.71 2.33 0.85
H 0.74 -1.69 0.39
H 0.02 -0.84 1.77
H -2.91 -1.72 -0.28
H -1.04 -1.35 -2.69
H 0.88 0.08 -1.57

Product (Å), at -4.0 kcal/mol:
C 1.03 1.68 1.25
C 0.77 0.57 0.27
O 1.97 0.31 -0.39
C 0.14 -0.70 0.84
B -0.89 -1.13 -0.27
O -1.52 -2.31 -0.37
C -1.02 0.13 -1.19
O -0.18 1.10 -0.72
P -2.01 0.44 -2.53
H 1.73 1.34 2.00
H 0.10 1.98 1.73
H 1.45 2.54 0.73
H 0.90 -1.42 1.13
H -0.43 -0.45 1.74
H -2.12 -2.33 -1.12
H -2.60 -0.85 -2.47
H 1.86 -0.42 -0.99

Bond lengths, start to saddle to product (Å; atoms in order): P9–H17 1.41, 2.09, 4.25; C2–O8 3.14, 2.54, 1.46; O3–H17 4.34, 1.06, 0.96